Calculated reactions (gas phase, electronic energies; products apart; closed-shell steps only)

reactant: CC(=O)[NH:5][CH2:2][CH:1](C)[O:3][O:4]C
product: CC(=O)[N:5]=[CH2:2].C[CH:1]=[O:3].C[OH:4]
bonds: broken C1–C2, O3–O4, N5–H6; formed O4–H6
reaction energy: -0.50 ± 0.03 eV
barrier: 1.87 ± 0.09 eV

reactant: COO[CH:1](C)[CH2:2][NH:3]C(C)=O
product: CC(=O)[N:3]=[CH2:2].COO[CH2:1]C
bonds: broken C1–C2, N3–H4; formed C1–H4
reaction energy: 1.62 ± 0.03 eV
barrier: 5.43 ± 0.03 eV